Isomers, calculated energies in kcal/mol (gas phase, no zero-point energy; best shapes found)

N/N=C(/Br)C=O  0
N=N/C(Br)=C\O  11 ± 1
OC1NN=C1Br  19 ± 1
N=[N+]=C(Br)C[O-]  77 ± 2

NC1=NC(N)CC1  0
N=C1CCC(N)N1  2 ± 1
CCC(=N)/N=C/N  10 ± 1
N=CCCC(=N)N  12 ± 1
N=C(N)C/C=C/N  14 ± 1

C1=C2OCCCC2CC1  0
C/C=C1\OCCC=C1C  8 ± 1
C=CC1=C(C)CCCO1  11 ± 1
C=C1CCCO/C1=C/C  16 ± 1
C=CCC(C)C(=O)C=C  16 ± 1
CC12CC=C1OCCC2  25 ± 1

CCCN=C=[S+]C(C)=O  0
C=C(O)[S+]=C=NCCC  19 ± 1
CC1=[S+]C2CCCN2O1  22 ± 1
CC/C=N\[C]SC(C)=[OH+]  42 ± 1